Retro-[2+2] cycloaddition, calculated reaction energy (gas phase, electronic energies; products apart; closed-shell steps only; machine-learned potential)

reaction energy in kcal/mol
- C#CC1=NNC1(Cl)OC → C#CC#N.COC(=N)Cl: -31.6 ± 0.6
- C=C1CCN1[SiH2]C=O → C=C=C.C=N[SiH2]C=O: 36.1 ± 0.6
- CP(C)C1(C)CSC1=O → C=C(C)P(C)C.O=C=S: 5.1 ± 0.6
- C=C1OCC1NC → C=C=CNC.C=O: 25.2 ± 0.5
- BrC1N=NS1 → N#N.S=CBr: -59.7 ± 0.4
- CS[C@@H]1C(=O)O[C@H]1C → CC=O.CSC=C=O: 31.4 ± 0.6
- C[C@@H]1N=N[C@H]1O → C/C=C/O.N#N: -56.4 ± 0.4
- C#C[C@@]1(CC)CN[C@H]1N → C#C/C(=C\N)CC.C=N: 10.9 ± 0.6
- C=C1OCC1NC → C=C=O.C=CNC: 1.4 ± 0.5
- C[C@@H]1C[C@@]12NC(=O)O2 → CC1CC1=O.N=C=O: 15.0 ± 0.6
- C[C@@]1([C@H](N)CO)N[C@H](N)O1 → CC(=O)C(N)CO.N=CN: -4.4 ± 0.7
- CC(C)=C=C1CCO1 → C=C.CC(C)=C=C=O: 5.6 ± 0.3